Partners for CS(=O)CC=C=O: lowest computed barriers found (gas phase, no zero-point energy; reactants and products apart; closed-shell steps only; ±0.7 kcal/mol)

| partner | products | barrier (kcal/mol) | reaction energy (kcal/mol) |
|---|---|---|---|
| borane | BO/C=C\CS(C)=O | 3 | -59 |
| furan | CS(=O)CC1C(=O)C2C=CC1O2 | 27 | -15 |
| trimethylphosphine | CS(=O)CC#CO[PH](C)(C)C | 29 | 25 |
| methylamine | CN.CS(=O)CC#CO | 31 | 30 |
| hydrogen cyanide | CS(=O)CC1C=NC1=O | 37 | -9 |
| pyridine | [CH2-][S+](CC=C=O)OC1C=CC=NC1 | 81 | 46 |